Lowest calculated barriers found (gas phase, electronic energies; relative to separate molecules; products apart, ions in contact; closed-shell steps only; machine-learned potential)

# C=C(C)N(C)C.COC(S)OC
* COC(OC)SC(C)(C)N(C)C, ΔE = -0.71 ± 0.04 eV; barrier 0.62 ± 0.04 eV
# NOC(O)C1CCC1
* NOC=C1CCC1.O, ΔE = 1.00 ± 0.02 eV; barrier 2.92 ± 0.03 eV
* NO[C@@H]1CCC[C@H]1O, ΔE = -0.59 ± 0.02 eV; barrier 3.91 ± 0.02 eV
# CS(=O)C1CS1.[CH2-][S+](C)C
* C/S([O-])=C1/CS1.C[S+](C)C, ΔE = 0.32 ± 0.03 eV; barrier 0.73 ± 0.03 eV
* CS(=O)C(C[S-])C[S+](C)C, ΔE = -1.57 ± 0.03 eV; barrier 1.53 ± 0.03 eV
# CC1=C2O[C@@H](C)[C@H]1CC2=O
* C[C@H]1[C@H]2CC(=O)C(=O)[C@]21C, ΔE = -3.57 ± 0.09 eV; barrier 0.80 ± 0.09 eV
* C=C1C2=C(O)C[C@@H]1[C@H](C)O2, ΔE = 0.01 ± 0.09 eV; barrier 0.98 ± 0.09 eV